Isomers by computed energy, kJ/mol (gas phase, no zero-point energy; best shapes found; machine-learned potential, ±2 kJ/mol)

N=C(N)/C(=C/Cl)CO  0
NC1=C(CO)C(Cl)N1  89
[NH-]C1=C(CO)C(Cl)[NH2+]1  195